Computed reactions, easiest found (gas phase, electronic energies; products apart; ±0.6 kcal/mol)

Reactant: CN=C=C(Br)C(N)(F)Br
Product: C/N=C(Br)/C(Br)=C(\N)F
Barrier: 12.8 kcal/mol
Reaction energy: -17.8 kcal/mol

Reactant: CN=C=C(Br)C(N)(F)Br
Product: CN=C=C(Br)C(=N)Br.F
Barrier: 44.4 kcal/mol
Reaction energy: +5.8 kcal/mol

Reactant: CN=C=C(Br)C(N)(F)Br
Product: Br.C=NC#CC(N)(F)Br
Barrier: 68.6 kcal/mol
Reaction energy: +29.8 kcal/mol